[2+1] cycloaddition, calculated (electronic energies, gas phase; relative to separate molecules)

(barrier, reaction energy; eV)
- C/C=C1\[C]NN1C.N=CCN=C=O → C/C=C1/N(C)N[C@@]12N[C@H]2CN=C=O: 0.83 ± 0.04, -1.80 ± 0.04
- C/N=C\c1ccc(Cl)cc1.C=[N+]=[N-] → C=NN1C(c2ccc(Cl)cc2)N1C: 1.32 ± 0.04, +0.36 ± 0.04
- C=NCCC.C=[N+]=[N-] → C=NN1CN1CCC: 1.34 ± 0.02, +0.42 ± 0.02
- C=NC.C=[N+]=[N-] → C=NN1CN1C: 1.35 ± 0.02, +0.45 ± 0.02
- C=NC.[N-]=[N+]=N → CN1CN1N=N: 1.91 ± 0.02, +1.13 ± 0.02